Computed reactions, easiest found (electronic energies, gas phase; reactants and products apart; closed-shell steps only; machine-learned potential)

**C=Cc1ccc(F)cc1.Nc1ccccc1**
- C[C@@H](c1ccc(F)cc1)[C@@H]1C=CC=CC1=N: energy change 4 ± 1 kcal/mol   activation energy 42 ± 1 kcal/mol

**COC(=O)C(CN)CC(C)C**
- CO/C(O)=C(/CN)CC(C)C: energy change 22 ± 1 kcal/mol   activation energy 53 ± 1 kcal/mol
- C=N.CO/C(O)=C\CC(C)C: energy change 52 ± 1 kcal/mol   activation energy 54 ± 1 kcal/mol
- CC(C)CC(=C=O)CN.CO: energy change 43 ± 1 kcal/mol   activation energy 80 ± 1 kcal/mol
- C=N.COC(=O)CCC(C)C: energy change 23 ± 1 kcal/mol   activation energy 107 ± 1 kcal/mol

**C=C1CO[C@@]1(F)[C@H](CC)CF**
- C=C(CO)/C(F)=C(/CC)CF: energy change -3 ± 1 kcal/mol   activation energy 70 ± 1 kcal/mol
- CCC(CF)/C(F)=C(/C)C=O: energy change -17 ± 1 kcal/mol   activation energy 74 ± 1 kcal/mol
- C=C(CF)C(=O)C(CC)CF: energy change -15 ± 1 kcal/mol   activation energy 81 ± 1 kcal/mol
- C#CCO[C@@H](F)[C@H](CC)CF: energy change 14 ± 1 kcal/mol   activation energy 84 ± 2 kcal/mol
- C=CCO/C(F)=C(\CC)CF: energy change 3 ± 1 kcal/mol   activation energy 99 ± 1 kcal/mol

**NCC(CCCO)C(N)=O**
- N=C(O)C(CN)CCCO: energy change 17 ± 1 kcal/mol   activation energy 50 ± 1 kcal/mol
- NC/C(CCCO)=C(\N)O: energy change 29 ± 1 kcal/mol   activation energy 71 ± 1 kcal/mol
- N.NCC(=C=O)CCCO: energy change 40 ± 1 kcal/mol   activation energy 85 ± 1 kcal/mol
- N=C=O.NCCCCCO: energy change 23 ± 1 kcal/mol   activation energy 91 ± 1 kcal/mol
- C=O.CCC(CN)C(N)=O: energy change 22 ± 1 kcal/mol   activation energy 96 ± 1 kcal/mol

**CC(C)=CN=O.CCOC(O)S**
- CCOC(O)SC(C)(C)CN=O: energy change -13 ± 1 kcal/mol   activation energy 51 ± 1 kcal/mol

**C=CC1CCC1.NN**
- NNCCC1CCC1: energy change -19 ± 1 kcal/mol   activation energy 54 ± 1 kcal/mol